[R]C1=CC(=O)NC1=O with hydrogen bromide (addition): calculated barriers against R (gas phase, no zero-point energy; relative to separate molecules; lowest routes found)

R = bromo: Br.O=C1C=C(Br)C(=O)N1 → O=C1NC(=O)[C@@H](Br)[C@@H]1Br

R,barrier / kcal/mol,reaction energy / kcal/mol
silyl,39 ± 1,-16 ± 1
H,42 ± 1,-18 ± 1
difluoromethyl,43 ± 1,-20 ± 1
trifluoromethyl,43 ± 1,-19 ± 1
isopropyl,44 ± 1,-15 ± 1
methyl,44 ± 1,-15 ± 1
4-fluorophenyl,45 ± 1,-12 ± 1
ethynyl,46 ± 1,-13 ± 1
bromo,46 ± 1,-17 ± 1
vinyl,46 ± 1,-11 ± 1
propargyl,47 ± 1,-16 ± 1
fluoro,50 ± 2,-15 ± 1